Lowest calculated barriers found (gas phase, no zero-point energy; reactants and products apart)

C=C(CC#N)OSC
  C=S.CC(=O)CC#N   Ea = 138 ± 2 kJ/mol; energy change -5 ± 2 kJ/mol
  C=C(O)CC#N.C=S   Ea = 240 ± 2 kJ/mol; energy change 37 ± 2 kJ/mol
  C=C=CC#N.CSO   Ea = 318 ± 2 kJ/mol; energy change 133 ± 2 kJ/mol
  C#CCC#N.CSO   Ea = 341 ± 2 kJ/mol; energy change 148 ± 2 kJ/mol

CC(=S)/N=C(\C)CO
  CC1=NC(C)(CO)S1   Ea = 106 ± 2 kJ/mol; energy change 1 ± 2 kJ/mol
  C=C(CO)/N=C(/C)S   Ea = 125 ± 2 kJ/mol; energy change 32 ± 2 kJ/mol
  CC1=NC(CO)CS1   Ea = 280 ± 2 kJ/mol; energy change -60 ± 2 kJ/mol

CCC(SCN)C1CC1
  C=N.CCC(S)C1CC1   Ea = 214 ± 3 kJ/mol; energy change 89 ± 3 kJ/mol
  C=CCC(CC)SCN   Ea = 297 ± 9 kJ/mol; energy change -21 ± 3 kJ/mol
  CC[C@@H]1NCS[C@@H]1CC   Ea = 357 ± 9 kJ/mol; energy change -84 ± 3 kJ/mol

FCCN=C1CC1
  C=C(C)/N=C/CF   Ea = 222 ± 9 kJ/mol; energy change -89 ± 2 kJ/mol
  C=C(C)/N=C\CF   Ea = 234 ± 9 kJ/mol; energy change -79 ± 2 kJ/mol
  C=CN=C1CC1.F   Ea = 261 ± 2 kJ/mol; energy change 42 ± 2 kJ/mol
  FCCNC1=CC1   Ea = 387 ± 2 kJ/mol; energy change 62 ± 2 kJ/mol

C=NOC(=O)C(=S)C(N)=S
  C#N.NC(=S)C(=S)C(=O)O   Ea = 136 ± 3 kJ/mol; energy change -136 ± 3 kJ/mol
  NC(=S)C(=C=O)SCN=O   Ea = 154 ± 3 kJ/mol; energy change 55 ± 3 kJ/mol
  C=NOC(=O)C(=S)C(=N)S   Ea = 181 ± 3 kJ/mol; energy change 61 ± 3 kJ/mol

CC(F)C(N)=O.O=C1ONC2=C1C2
  C[C@@H](F)C(=N)O[C@@]12C[C@@H]1C(=O)ON2   Ea = 51 ± 4 kJ/mol; energy change -215 ± 4 kJ/mol